[1,3] shift of a group: 10 computed examples (gas phase, electronic energies; closed-shell steps only)

(barrier, reaction energy; kcal/mol)
CC(Cl)(N=O)N=O → C/C(Cl)=N\ON=O: 12.8 ± 0.6, -15.0 ± 0.5
CC1(O)CN1C(=N)Br → CC1(O)CN=C(Br)N1: 34.8 ± 0.6, -25.0 ± 0.6
NC(=O)N=S → NSN=C=O: 37.6 ± 2.0, -14.2 ± 2.0
F[B-](F)(F)/[NH+]=C/Cc1cccs1 → FB(F)NC(F)Cc1cccs1: 43.5 ± 0.8, +14.7 ± 0.8
CC1=COC(=S)CPS1 → CC(=S)C1OC(=S)CP1: 53.5 ± 0.8, +3.1 ± 0.6
C/[O+]=C(\O)CBr → C[OH+]C(=O)CBr: 54.7 ± 0.4, +20.7 ± 0.4
CSN(C)C(=O)F → C/N=C(\F)OSC: 58.7 ± 0.5, +27.9 ± 0.5
COC1CCC=C1C(F)F → CO[C@@H]1CC[C@@H](F)/C1=C/F: 65.9 ± 0.7, +8.6 ± 0.7
NC[C@@H]1C=COC[C@@H]1F → NC[C@H]1C=C[C@@H](F)CO1: 66.2 ± 0.9, +2.2 ± 0.6
CCSB(COC)N(C)CN → CCS/[B-](COC)=N/C[NH2+]C: 85.9 ± 0.8, +38.5 ± 0.8